Partners for O/C=C/CO: lowest computed barriers found (electronic energies, gas phase; reactants and products apart; closed-shell steps only; ±0.4 kcal/mol)

- cyclopentadiene → OC[C@@H]1[C@@H](O)[C@H]2C=C[C@@H]1C2 (barrier 23.1 kcal/mol, reaction energy -24.7 kcal/mol)
- formic acid → O=CC(CO)C(O)O (barrier 23.4 kcal/mol, reaction energy -11.7 kcal/mol)
- 2-methoxybutadiene → COC1=CC[C@@H](CO)[C@H](O)C1 (barrier 27.9 kcal/mol, reaction energy -44.3 kcal/mol)
- silane → O/C=C/CO[SiH3].[H][H] (barrier 37.0 kcal/mol, reaction energy -15.6 kcal/mol)
- phosphine → OCC(P)CO (barrier 50.5 kcal/mol, reaction energy -20.2 kcal/mol)
- ethanol → CCOC(CO)CO (barrier 61.9 kcal/mol, reaction energy -15.7 kcal/mol)